Calculated reaction energies (gas phase, electronic energies; products apart; ±0.6 kcal/mol)

reaction, reaction energy (kcal/mol)
CNB(/C=N/OO)C(=N)NN -> CNB(C#[N+][O-])C(=N)NN.O | -48
CNB(/C=N/OO)C(=N)NN -> CNB(C#N)/C=N/OO.NN | 8
CBOC(C)C#CF -> CB=O.CC=C=CF | -24
CC1=CC(S)=NC1 -> CC1=CC(=S)NC1 | -11
CC1=CC(S)=NC1 -> CC1C=NC(S)=C1 | 8
CC1=CC(S)=NC1 -> Cc1c[nH]c(S)c1 | -9
CC1=CC(S)=NC1 -> C=C(C)CN=C=S | 6
CC1=CC(S)=NC1 -> C=C1C=C(S)NC1 | 11
C#CC(N)(C=O)CC -> C=C=C(N)CC.[C-]#[O+] | -4
C#CC(N)(C=O)CC -> C=C.C=C=C(N)C=O | 18
C#CC(N)(C=O)CC -> C#C/C(N)=C/O.C=C | 27
C#CC(N)(C=O)CC -> C#C[C@@]1(CC)N[C@@H]1O | 15
C#CC(N)(C=O)CC -> C=C1NC1(C=O)CC | 2